Calculated relative energies of isomers, kcal/mol (gas phase, electronic energies; best shapes found; machine-learned potential, ±0.6 kcal/mol)

CCC(=O)C(C)(C)F < C/C=C(\O)C(C)(C)F < CC[C@]1(O)C[C@]1(C)F
0.0, 11.0, 25.8

C/C=C/C(=S)NC=O < C/C=C\C(=S)NC=O < CC1CC(=S)N=CO1 < C=CCC(=S)NC=O < CC1C=C(S)N=CO1 < C=CCC(=S)/N=C\O < C=NC(=S)CC(C)=O < C[C@H]1OCN=C2S[C@@H]21
0.0, 2.8, 4.3, 4.5, 11.3, 14.1, 14.9, 38.4

CSC1CCN=C1N < CSC1=C(N)NCC1 < C=C(SC)/C(N)=N\C < C=N/C(N)=C(\C)SC < C=[S+][C-](C)/C(N)=N/C
0.0, 8.1, 20.6, 23.9, 46.8

CC(=O)COC(C)=O < CC(=O)OC(C)C=O < CC(=O)O/C=C(/C)O < CC(=O)O/C(C)=C\O < CC1=COC(C)(O)O1 < C[C@]1(O)O[C@]1(C)C=O
0.0, 4.5, 8.7, 11.5, 16.1, 30.8

CC1(C)CCCC12BO2 < CC1(C)CCC[BH-]1C#[O+] < CC1(C=O)CBCCC1 < CC1(C)CCCBC1=O < BC1CCC(C)(C)C1=O < CC1(C)CCCB=C1O
0.0, 2.2, 6.6, 9.9, 12.3, 45.2

NCC(N)=O < N=C(O)CN < NC1(O)CN1
0.0, 12.1, 36.0